Isomers, calculated energies in kcal/mol (gas phase, no zero-point energy; best shapes found; from a machine-learned potential, ±0.7 kcal/mol)

C[C@]1(F)CN=C[C@@]1(C)[SiH2]N < C[C@]1(F)C=N[C@@H](N)[C@@]1(C)[SiH3] < C[C@]1(F)[C@H](/N=C\N)[C@@]1(C)[SiH3] < [C-]#[N+][C@@H](N)[C@@](C)([SiH3])[C@@H](C)F
0.0, 28.0, 45.5, 46.2

O=C1CN2CC1(CO)C2 < O=CCN1C=C(CO)C1 < C=[N+]1CC([O-])=C(CO)C1 < OC12CN3CC1(CO2)C3
0.0, 18.2, 21.6, 39.0